Addition, calculated barrier and reaction energy (gas phase, no zero-point energy; relative to separate molecules; closed-shell steps only; ±0.8 kcal/mol)

(barrier, reaction energy; kcal/mol)
- CPCC1CO1.OC1=CNC1 → C[PH2](CC1CO1)OC1=CNC1: 24.5, 3.8
- C=CP(C)CP.CC(F)C(=O)Br → C/C(F)=C(/Br)OCCP(C)CP: 41.6, 2.6
- COC(=N)C=O.NC1NOC1=O → CO/C(C=O)=N/[C@]1(O)ON[C@@H]1N: 57.8, 1.6
- C=C=NC(C)Br.NSCCCl → C=C(N[C@H](C)Br)[C@H](CCl)SN: 75.7, -33.6
- C1=CPCCC1.C1=NCCN1 → C1=N[C@H]([C@@H]2CCCPC2)CN1: 79.0, -26.1
- CCCSCF.OC/C(Br)=C\Br → CC[C@H](SCF)[C@H](Br)[C@H](Br)CO: 85.7, -25.4
- C=C1CCCS1.C[C@H]1S[C@@]1(C)O → C[C@@]1(O)S[C@@]1(C)C[C@H]1CCCS1: 89.9, -21.9